Loss of hydrogen, calculated barrier and reaction energy (gas phase, no zero-point energy; products apart, ions in contact; closed-shell steps only; machine-learned potential, ±0.02 eV)

barrier, reaction energy in eV
C[C@H](N)C[C@H](C)N>>CC(=N)CC(C)N.[H][H]  4.40  1.19
CC1=C(N)CC1S>>C=C1C(=N)CC1S.[H][H]  3.05  1.56
CSSCO>>CSSC=O.[H][H]  3.92  0.88
CC(C)C(C)(S)C[SiH3]>>C[C@H]1C[SiH2]C[C@]1(C)S.[H][H]  3.43  0.44
NOC(O)F>>NOC(=O)F.[H][H]  3.76  0.78
OCCCSSCF>>O=CCCSSCF.[H][H]  4.16  1.13
C[Si](C)(C)[CH+]CCO>>C[Si](C)(C)C1CC1=[OH+].[H][H]  1.81  0.90
NCC(O)NC[SiH3]>>NCC1NC[SiH2]O1.[H][H]  2.01  -0.48
CC#CCSSC>>C=C=C=CSSC.[H][H]  3.82  1.95
CC[SiH2]C=S>>CC[SiH]=C=S.[H][H]  3.51  2.22